Computed reactions, easiest found (electronic energies, gas phase; products apart; closed-shell steps only; ±3 kJ/mol)

Start: COCC(C)(C)C(C)C[SiH3]
* CO[SiH2]CC(C)C(C)(C)C, reaction energy -164 kJ/mol; activation energy 303 kJ/mol
* C=O.CC(C[SiH3])C(C)(C)C, reaction energy 38 kJ/mol; activation energy 369 kJ/mol  (loss of formaldehyde)
* C/C=C/[SiH3].COCC(C)C, reaction energy 85 kJ/mol; activation energy 422 kJ/mol
* C=CC[SiH3].COCC(C)C, reaction energy 93 kJ/mol; activation energy 448 kJ/mol